Calculated relative energies of isomers, kJ/mol (electronic energies, gas phase; best shapes found; machine-learned potential)

| isomer | energy |
|---|---|
| Nc1oc(C=S)nc1C=O | 0 |
| NC1OC(=C=S)N=C1C=O | 160 ± 3 |
| N/C=C(C=O)/N=C(\[O-])C#[S+] | 190 ± 3 |
| N/C=C(C=O)\N=C(/[O-])C#[S+] | 192 ± 9 |
| N/C=C(C=O)\N=C(\[O-])C#[S+] | 238 ± 9 |
| O=C[C@@]12NC(=C=S)O[C@@H]1N2 | 274 ± 3 |

---

| isomer | energy |
|---|---|
| C=C(C=O)C(C)(C=S)CN | 0 |
| C[C@@]1(CN)C2=CO[C@@H]1SC2 | 148 ± 3 |
| C=C(C#[O+])C(C)(CN)C[S-] | 188 ± 9 |

---

| isomer | energy |
|---|---|
| CC(CCC=O)C(=O)F | 0 |
| CC(C/C=C/O)C(=O)F | 32 ± 3 |
| C/C(C/C=C/O)=C(/O)F | 128 ± 3 |
| C=CC(O)O/C(F)=C\C | 156 ± 3 |

---

| isomer | energy |
|---|---|
| C/N=C1/C=CC=C(N)C1 | 0 |
| C/N=C1/C=CCC(=N)C1 | 14 ± 3 |
| C/C=C\C(CC#N)=N\C | 51 ± 3 |
| C=C(/C=C\CC#N)NC | 55 ± 3 |
| C/N=C1\CC2=NC(C2)C1 | 248 ± 3 |

---

| isomer | energy |
|---|---|
| C=C1CC2=C1OCC(C)C2 | 0 |
| C#CC1=C(C)CC(C)CO1 | 11 ± 2 |
| C=C=C1OCC(C)CC1=C | 40 ± 2 |
| C=C=C=C(C)CC(C)C=O | 66 ± 2 |
| C=C=C(OCC=C)C(=C)C | 111 ± 2 |

---

| isomer | energy |
|---|---|
| C/C=C(\C=O)C(=O)CC | 0 |
| C[C@@H]1C(O)=C(C=O)[C@H]1C | 36 ± 2 |
| C/C=C(O)/C(C=O)=C/C | 42 ± 2 |
| C/C=C1/C(=O)[C@@H](C)[C@H]1O | 54 ± 2 |

---

| isomer | energy |
|---|---|
| O=C1CC=NC(F)=C1O | 0 |
| O=CC1CN=C(F)C1=O | 15 ± 3 |
| O=C1CCN=C(F)C1=O | 23 ± 3 |
| C=C/N=C(/F)C(=O)C=O | 125 ± 3 |
| O=C1C([O-])=CC[NH+]=C1F | 169 ± 9 |

---

| isomer | energy |
|---|---|
| Cl[C@@H]1OC[C@@H](Cl)SP1 | 0 |
| P[C@@]1(Cl)OC[C@@H](Cl)S1 | 49 ± 2 |
| OCC(Cl)SC(=P)Cl | 95 ± 2 |
| P=C(Cl)OCC(S)Cl | 117 ± 2 |

---

| isomer | energy |
|---|---|
| C/C=C\C(=O)CN | 0 |
| CC1C=C(O)CN1 | 5 ± 2 |
| CCC(=C=O)CN | 28 ± 2 |
| CC=C=C(O)CN | 101 ± 2 |

---

| isomer | energy |
|---|---|
| C/C=C1\CN=CCC1O | 0 |
| CC1=C=C(O)CCNC1 | 120 ± 3 |
| C=NCCC(O)C#CC | 140 ± 3 |
| C=NCCC1O/C1=C/C | 170 ± 3 |
| C=NC/C(C)=C1\CC1O | 175 ± 3 |